Addition, calculated (gas phase, electronic energies; relative to separate molecules; closed-shell steps only; from a machine-learned potential)

barrier, reaction energy in kcal/mol
CP(C)c1ccco1.c1c[nH]cn1 → CP(C)c1occc1C1C=NCN1: 61.5 ± 0.9, +3.9 ± 0.9
[SiH3]c1ccco1.c1cc[nH]c1 → [SiH3]C1=C[C@@H]([C@@H]2C=CN=C2)CO1: 53.3 ± 0.8, +12.2 ± 0.8
BO.N#Cc1ccco1 → N#CC1(BO)CC=CO1: 29.5 ± 0.7, -14.5 ± 0.6
CBC.c1ccoc1 → CB(C)C1C=CCO1: 29.7 ± 0.6, -10.5 ± 0.6
O=CF.c1cc[nH]c1 → O[C@@H](F)[C@H]1C=CN=C1: 49.5 ± 0.6, +8.7 ± 0.6
CC(=O)C=O.P → CC(=O)COP: 56.3 ± 0.5, -21.6 ± 0.4
CS.O=Cc1ccncc1 → CSC1(C=O)C=CN=CC1: 54.0 ± 0.7, +9.6 ± 0.7
Br.N#Cc1ccc(C=O)cc1 → N#CC1=CCC(Br)(C=O)C=C1: 46.7 ± 0.9, +15.6 ± 0.8
Brc1ccco1.P → PC1CC=C(Br)O1: 54.4 ± 0.5, -7.0 ± 0.5
BO.c1coc(C2CC2)c1 → BO[C@@H]1C=CO[C@H]1C1CC1: 55.4 ± 0.7, +4.4 ± 0.7